[1,5] shift of a group: 6 computed examples (gas phase, electronic energies; closed-shell steps only; machine-learned potential, ±0.6 kcal/mol)

barrier, reaction energy in kcal/mol
CC1OC(C=O)=C1C=S>>CC1SC=C1C(=O)C=O  22  -18
COC#CC(=S)CCN>>CSC(=C=C=O)CCN  58  -29
CN/C(NO)=C(/C)C=O>>CO/C=C(/C)C(=N)NO  71  8
ClCc1ccccc1>>C=C1C=CC(Cl)C=C1  71  26
CC1(Cl)OC1=C=C=O>>CC1(Cl)OC#CC1=O  52  46
CC/C=C(S)\N=C\O>>C=C/C(S)=N\C(C)O  68  7